Calculated reactions, lowest barriers found (gas phase, no zero-point energy; products apart, ions in contact; closed-shell steps only)

From CNN=C=C=C(C)Br
- C/C(Br)=C\C#N.C=N: Ea = 31.2 ± 0.6 kcal/mol, reaction energy -36.7 ± 0.6 kcal/mol
- C/N=N/C=C=C(C)Br: Ea = 53.7 ± 0.6 kcal/mol, reaction energy -6.4 ± 0.6 kcal/mol
- C/N=N/C#CC(C)Br: Ea = 64.6 ± 0.6 kcal/mol, reaction energy 2.0 ± 0.6 kcal/mol
- C=C(Br)C#CNNC: Ea = 70.6 ± 0.6 kcal/mol, reaction energy 8.7 ± 0.6 kcal/mol

* * *

From CC(C)(ON)ON=S
- CC(C)(ON)SN=O: Ea = 32.5 ± 0.6 kcal/mol, reaction energy -3.5 ± 0.6 kcal/mol
- C=C(C)ON.O=NS: Ea = 34.9 ± 0.6 kcal/mol, reaction energy 19.4 ± 0.6 kcal/mol
- CC(C)=O.N#[S+].N[O-]: Ea = 38.3 ± 2.1 kcal/mol, reaction energy 8.5 ± 2.1 kcal/mol
- CC1(C)ONSNO1: Ea = 46.3 ± 0.6 kcal/mol, reaction energy -2.5 ± 0.6 kcal/mol

* * *

From CC1=C(F)[C@@H]2C[C@H]12
- CC1=CCC=C1F: Ea = 30.5 ± 2.1 kcal/mol, reaction energy -44.2 ± 0.5 kcal/mol
- C=C1C=C(F)C1C: Ea = 63.2 ± 2.1 kcal/mol, reaction energy -16.5 ± 0.5 kcal/mol
- C=C1C(F)=CC1C: Ea = 64.5 ± 2.1 kcal/mol, reaction energy -16.0 ± 0.5 kcal/mol
- C=C1C=C(C)C1F: Ea = 67.5 ± 0.5 kcal/mol, reaction energy -17.7 ± 0.5 kcal/mol
- C=C1CCC=C1F: Ea = 68.6 ± 0.6 kcal/mol, reaction energy -41.4 ± 0.5 kcal/mol

* * *

From FCC1CCCNC1
- C=C1CCCNC1.F: Ea = 63.9 ± 0.6 kcal/mol, reaction energy 11.6 ± 0.6 kcal/mol
- C=C(CF)CCCN: Ea = 72.8 ± 0.6 kcal/mol, reaction energy 15.4 ± 0.6 kcal/mol
- C=CCC(CN)CF: Ea = 80.2 ± 0.6 kcal/mol, reaction energy 15.4 ± 0.6 kcal/mol
- C=NCCCCCF: Ea = 111.0 ± 0.6 kcal/mol, reaction energy 16.2 ± 0.6 kcal/mol